Calculated reactions, lowest barriers found (electronic energies, gas phase; reactants and products apart; from a machine-learned potential)

**CCPC(=O)Br.CS/C(Cl)=C\O**

| product | barrier (kJ/mol) | reaction energy (kJ/mol) |
|---|---|---|
| Br.CCPC(=O)O/C=C(/Cl)SC | 120 ± 4 | -2 ± 4 |
| CCPC(O)(Br)O/C=C(/Cl)SC | 181 ± 4 | 23 ± 4 |
| CCP[C@@H](Br)O[C@@](Cl)(C=O)SC | 217 ± 4 | 20 ± 4 |

**C/C=C(\C)BP.CN=C(F)F**

| product | barrier (kJ/mol) | reaction energy (kJ/mol) |
|---|---|---|
| C/C=C(\C)C(F)(F)N(C)BP | 83 ± 3 | -200 ± 3 |
| C=NC(F)(F)C(C)(BP)CC | 149 ± 3 | -79 ± 3 |
| C=CC(C)(BP)C(F)(F)NC | 172 ± 3 | -77 ± 3 |
| C=CC(C)(BP)N(C)C(F)F | 205 ± 3 | -17 ± 3 |

**C/N=C(\S)C(=N)C(C)=O**

| product | barrier (kJ/mol) | reaction energy (kJ/mol) |
|---|---|---|
| C/N=C1\SC(C)(O)C1=N | 137 ± 3 | 17 ± 3 |
| CC(O)=C=N.CN=C=S | 207 ± 3 | 143 ± 3 |
| C=C(O)C(=N)/C(S)=N/C | 313 ± 3 | 40 ± 3 |
| C/N=C1\SOC(C)C1=N | 377 ± 3 | 52 ± 3 |

**CCOCC(=O)CC[SiH2]C**

| product | barrier (kJ/mol) | reaction energy (kJ/mol) |
|---|---|---|
| CCOC[C@@H]1CC[Si@@H](C)O1 | 203 ± 3 | -148 ± 3 |
| CCO/C=C(/O)CC[SiH2]C | 286 ± 3 | 47 ± 3 |
| CCOC/C(O)=C/C[SiH2]C | 312 ± 3 | 40 ± 3 |

**C=C/C(F)=C1\CC1S**

| product | barrier (kJ/mol) | reaction energy (kJ/mol) |
|---|---|---|
| FC1=CCC/C1=C/S | 154 ± 9 | -144 ± 2 |
| C/C=C(/F)C1=CC1S | 215 ± 2 | 47 ± 2 |
| C=C/C(F)=C(\C)C=S | 267 ± 2 | -107 ± 2 |

**FC1=CN2NC2O1**

| product | barrier (kJ/mol) | reaction energy (kJ/mol) |
|---|---|---|
| N=C/N=C\C(=O)F | 59 ± 9 | -199 ± 2 |